[1,3] shift of a group, calculated (gas phase, electronic energies; closed-shell steps only)

(reaction energy, barrier; kJ/mol)
- BCC(N)(O)C#CN → NC#C[BH2-]CC(=[NH2+])O: -66 ± 2, 36 ± 2
- CC1NN2C=C1OC2 → C[C@@H]1N[C@@]12C=NCO2: -387 ± 9, 52 ± 9
- C=C1CC12OC2=S → C=C1CC12SC2=O: -89 ± 2, 58 ± 2
- CC(=O)C1(N)CC1=O → CC1=C(N)CC(=O)O1: -168 ± 2, 72 ± 2
- CC1(Br)NC1=S → CC1(Br)SC1=N: -48 ± 2, 106 ± 2
- C=CC(O)(Cl)C=N → N=C/C(O)=C/CCl: -36 ± 2, 189 ± 2
- CC1=CC(Cl)(N=O)CC1 → CC1(Cl)C=C(N=O)CC1: -9 ± 9, 195 ± 9
- C/C=C(\Cl)C[SiH3] → C=C(Cl)C(C)[SiH3]: 13 ± 2, 224 ± 2
- CCC#CCPN → C=C=C(CC)PN: 7 ± 2, 251 ± 2
- C#CC(O)(CSC)OC → COC=C=C(O)CSC: -7 ± 3, 271 ± 3
- C#CC(O)(CC(F)F)OC → COC(=C=CO)CC(F)F: -15 ± 3, 285 ± 3
- C=NC(O)(O)Cl → OC/N=C(\O)Cl: -11 ± 2, 286 ± 2
- C=C(C)N(C)C=O → C/N=C(/C)CC=O: 55 ± 2, 290 ± 2
- CCC(N)/C=C(\C)CN → CC/C=C/C(C)(N)CN: -6 ± 3, 293 ± 3
- C=C[C@@H]1C=N[C@H](C)[C@@H]1P → C=C/C=C\N1[C@H](C)[C@@H]1P: 125 ± 3, 328 ± 9